Lowest calculated barriers found (electronic energies, gas phase; products apart)

{
 "reactant": "CN1N[C@@H](C#N)[C@H]1O",
 "reactions_kcal_mol": [
  {
   "product": "CN(C=O)NC=C=N",
   "reaction_energy": 5.2,
   "barrier": 47.0,
   "error": 0.6
  },
  {
   "product": "C/N=C/O.N#CC=N",
   "reaction_energy": -13.4,
   "barrier": 55.4,
   "error": 2.1,
   "type": "retro-[2+2] cycloaddition"
  }
 ]
}